Lowest calculated barriers found (gas phase, no zero-point energy; products apart; ±0.6 kcal/mol)

Reactant: S[C@@]1(Br)C[C@H]2O[C@H]2O1
Product: Br.S=C1C[C@H]2O[C@H]2O1
Barrier: 26 kcal/mol
Reaction energy: 4 kcal/mol

Reactant: S[C@@]1(Br)C[C@H]2O[C@H]2O1
Product: Br.SC1=C[C@H]2O[C@H]2O1
Barrier: 28 kcal/mol
Reaction energy: 16 kcal/mol

Reactant: S[C@@]1(Br)C[C@H]2O[C@H]2O1
Product: O[C@@H]1O[C@@H]1CC(=S)Br
Barrier: 43 kcal/mol
Reaction energy: 3 kcal/mol

Reactant: S[C@@]1(Br)C[C@H]2O[C@H]2O1
Product: O=C1COC(S)(Br)C1
Barrier: 52 kcal/mol
Reaction energy: -22 kcal/mol

Reactant: S[C@@]1(Br)C[C@H]2O[C@H]2O1
Product: O[C@@H]1C=C[C@@](S)(Br)O1
Barrier: 61 kcal/mol
Reaction energy: -15 kcal/mol